[1,5] hydrogen shift, calculated (gas phase, no zero-point energy; closed-shell steps only)

(reaction energy, barrier; eV)
- O=C=CC1=NCC1 → O=C/C=C1\CC=N1: 0.20 ± 0.02, 3.82 ± 0.02
- CC/N=C(/C)C=O → C/C=N/C(C)=C\O: -0.18 ± 0.02, 1.51 ± 0.02
- C=C(C)NC(S)(CO)NC → CNC([S-])(CO)[NH+]=C(C)C: 0.35 ± 0.03, 0.82 ± 0.03
- CCOC(=O)C#CC=N → CCOC(O)=C=C=C=N: 1.62 ± 0.03, 2.97 ± 0.03
- CC/C(C)=C(/CS)N=S → C/C=C(C)/C(CS)=N\S: -0.50 ± 0.09, 0.76 ± 0.09
- C=C/C=C(\C)C/C=C/C → C/C=C/C=C(C)/C=C/C: -0.30 ± 0.02, 3.60 ± 0.02
- C=C=C/C(O)=C/C → C#C/C=C(/O)CC: 0.04 ± 0.01, 2.27 ± 0.01
- S=C=C1CC2=C1N=CC2 → S=CC1=C2N=CCC2=C1: 0.94 ± 0.09, 3.20 ± 0.03
- CC=C=C=NCCO → C=CC#CNCCO: 0.04 ± 0.03, 3.00 ± 0.02
- C=C(O)/N=C(\N)CC → CCC(=N)/N=C(\C)O: -0.30 ± 0.02, 0.97 ± 0.02
- CC1=C(C=S)C1 → C=C1C/C1=C/S: 0.05 ± 0.02, 1.37 ± 0.02
- CC1C=C(N)C=NC1 → CC1C=NC=C(N)C1: -0.06 ± 0.02, 1.89 ± 0.02
- C/C=C/C1=CCC1 → C=CC=C1CCC1: 0.03 ± 0.01, 3.14 ± 0.02
- C=N/C(CCl)=C(\N)O → C/N=C(/CCl)C(=N)O: -0.13 ± 0.02, 1.64 ± 0.03
- C=C(Br)/C(=C(/C)O)C(C)NC → CNC(C)/C(C(C)=O)=C(/C)Br: -0.45 ± 0.03, 1.01 ± 0.03
- COc1nc(C)c[nH]1 → COC1=NCC(C)=N1: 0.34 ± 0.02, 2.20 ± 0.02
- OC1C=NC(Cl)=C1 → OC1=CN=C(Cl)C1: -0.40 ± 0.02, 1.24 ± 0.02
- C=C1C/C1=C/C(C)SC → CS/C(C)=C\C1=C(C)C1: -0.11 ± 0.03, 2.00 ± 0.03
- COCC1=CCC(C)=C1N=O → COCC1=C(N=O)C(C)=CC1: 0.06 ± 0.09, 1.50 ± 0.03